Computed reactions and their energies (electronic energies, gas phase; reactants and products apart; closed-shell steps only; from a machine-learned potential, ±0.6 kcal/mol)

From Fc1ccc(/C=C\Cl)cc1
* FC1C=CC(=C=CCl)C=C1, energy change +42.8 kcal/mol

---

From C/C=C(/F)C(O)(O)CONC
* C/C=C(/F)C(=O)CONC.O, energy change +7.3 kcal/mol
* C/C=C(/F)C(O)(O)CO.C=N, energy change -20.8 kcal/mol
* C/C=C(F)\C(O)=C\ONC.O, energy change +10.0 kcal/mol

---

From C=N/C(=C(\C)N)C(C)C(C)=O
* C=N[C@@]1(C(C)=N)[C@H](C)[C@]1(C)O, energy change +18.0 kcal/mol
* C=[NH+][C-](C(=C)N)C(C)C(C)=O, energy change +26.6 kcal/mol
* C/C=C(/C)OCN=C=C(C)N, energy change +34.1 kcal/mol
* C#N.CC(=O)C(C)/C=C(/C)N, energy change +1.0 kcal/mol
* CC(=O)[C@@H](C)C1=NCC[C@H]1N, energy change -16.8 kcal/mol
* C=N[C@@]1([C@H](C)N)CC(=O)[C@@H]1C, energy change +10.3 kcal/mol
* C.C=N/C(=C/C(C)=O)C(C)=N, energy change +18.9 kcal/mol

---

From C=C(F)NN.CC/C(S)=C\Br
* CCC(=S)[C@@H](Br)C[C@H](F)NN, energy change -30.2 kcal/mol
* CC[C@@H](S)[C@@H](Br)C/C(F)=N\N, energy change -34.9 kcal/mol

---

From CC#CC1=NOS1.CCC1=NCC1
* C=C=C(C1=NOS1)C1(CC)CCN1, energy change -27.4 kcal/mol
* CC#C[C@@H]1SON1[C@@]1(CC)CC=N1, energy change +0.3 kcal/mol

---

From COCc1cccc(OC(F)(F)F)c1
* C=C1C=C(OC(F)(F)F)C=CC1.C=O, energy change +38.7 kcal/mol
* C.O=Cc1cccc(OC(F)(F)F)c1, energy change -3.7 kcal/mol

---

From CC(=O)CC(=O)/N=C\CC(=O)O
* C=C(C)OC(CC(=O)O)N=C=O, energy change +3.3 kcal/mol

---

From CC(Cl)SSP(C)F
* CC(SCl)SP(C)F, energy change +6.7 kcal/mol
* C=CSSP(C)F.Cl, energy change +19.9 kcal/mol
* C=PSSC(C)Cl.F, energy change +41.8 kcal/mol
* CSP(F)SC(C)Cl, energy change -0.3 kcal/mol
* CP(F)SSCCCl, energy change +2.4 kcal/mol

---

From O=C(CBr)/N=C\[SiH3]
* BrCC1=NC[SiH2]O1, energy change -41.4 kcal/mol
* O/C(CBr)=N\C=[SiH2], energy change +20.7 kcal/mol
* BrCC1N=C[SiH2]O1, energy change -35.2 kcal/mol
* OC(=C/Br)/N=C\[SiH3], energy change +16.4 kcal/mol

---

From C[C@@H]1C=NCS[C@@]1(C)Br
* C=N[C@H](Br)[C@@H](C)C(C)=S, energy change +17.3 kcal/mol
* C=N/C=C/C.CC(=S)Br, energy change +39.3 kcal/mol
* CC1(C)SCN=CC1Br, energy change -0.5 kcal/mol
* C/C(Br)=C(C)\C=N/CS, energy change +20.9 kcal/mol
* C.CC1(Br)C=CN=CS1, energy change +13.6 kcal/mol

---

From O=C(CCl)/N=C/[N+](=O)[O-]
* O=NO/C=N/C(=O)CCl, energy change -10.8 kcal/mol

---

From FCC1(Br)CCO1
* Br.F/C=C1\CCO1, energy change +26.9 kcal/mol
* Br.FCC1=CCO1, energy change +30.0 kcal/mol
* FC1(CBr)CCO1, energy change -7.2 kcal/mol
* O=C(CF)CCBr, energy change -18.1 kcal/mol
* C=C.O=C(Br)CF, energy change +5.4 kcal/mol
* C=C(Br)CF.C=O, energy change +17.0 kcal/mol
* FC[C@@H]1OC[C@@H]1Br, energy change +6.7 kcal/mol